Calculated reaction energies (gas phase, no zero-point energy; relative to separate molecules; products apart, ions in contact; machine-learned potential, ±0.6 kcal/mol)

reactant: C1=CC1NO[CH:2]([OH:1])[SH:3]
product: C1=CC1NO[CH:2]=[O:1].[SH2:3]
bonds: broken O1–H4, C2–S3; formed S3–H4
reaction energy: -2.2 kcal/mol

reactant: O[CH:1]([SH:2])[O:3]NC1C=C1
product: C1=CC1N[OH:3].O[CH:1]=[S:2]
bonds: broken C1–O3, S2–H4; formed O3–H4
reaction energy: +8.1 kcal/mol

reactant: C1=CC1NO[CH:2]([OH:1])[SH:3]
product: C1=CC1NO[CH:2]=[S:3].[OH2:1]
bonds: broken O1–C2, S3–H4; formed O1–H4
reaction energy: +4.7 kcal/mol

reactant: S[CH:2]([OH:1])[O:3]NC1C=C1
product: C1=CC1N[OH:3].S[CH:2]=[O:1]
bonds: broken O1–H4, C2–O3; formed O3–H4
reaction energy: +7.2 kcal/mol

reactant: [O-][C:2](F)(C=[NH:1])[O:3][CH3:4]
product: [O-]/[C:2](F)=C/[NH2:1].[O:3]=[CH2:4]
bonds: broken C2–O3, C4–H5; formed N1–H5
reaction energy: +18.4 kcal/mol

reactant: N=C[C:1]([O-])([O:2][CH3:3])[F:4]
product: N=C[C:1](=O)[O-:2].[CH3:3][F:4]
bonds: broken C1–F4, O2–C3; formed C3–F4
reaction energy: -14.0 kcal/mol

reactant: C1CN2CC1[NH:3]2.C1C[CH:2]=[C:1]=NN1
product: C1C[C@H:2]([N:3]2[C@@H]3CCN2C3)[CH:1]=NN1
bonds: broken N3–H4; formed C1–H4, C2–N3
reaction energy: -63.4 kcal/mol